Isomers, calculated energies in kcal/mol (gas phase, no zero-point energy; best shapes found; ±0.5 kcal/mol)

C=C1CNCCC1CC  0.0
C=CC(CC)C(=C)CN  15.9
C=NCC(=C)C(C)CC  16.8
C=CC(CC)CCN=C  19.6

CC#CCC(=N)[O-]  0.0
CC#C/C=C(/N)[O-]  2.7
CC1=[C-]CC(=O)N1  5.8
[CH2-]C#CCC(N)=O  12.7
C[C-]=C=CC(=N)O  14.8